Calculated relative energies of isomers, eV (electronic energies, gas phase; best shapes found; ±0.03 eV)

CO[C@H](C)C(=O)[C@H](C)F  0.00
C/C=C(/O)C(C)(F)OC  0.05
COC(C)/C(O)=C(/C)F  0.30

---

N=C1OC(Cl)=C2CC(=O)C2O1  0.00
N#CO/C(Cl)=C1/CC(=O)C1O  0.57
N=C1O[C@H]2/C(=C\C=O)[C@@]2(Cl)O1  0.68